Isomers by computed energy, kJ/mol (electronic energies, gas phase; best shapes found; ±2 kJ/mol)

isomer,energy
C=C([O-])C(O)c1ccc(C)cc1,0
C/C([O-])=C(\O)c1ccc(C)cc1,3
CC(=O)C([O-])c1ccc(C)cc1,23
CC(=O)C(O)c1[c-]cc(C)cc1,97
CC(=O)C1OC2(C)C=C[C-]1C=C2,333

---

isomer,energy
O=CC1=C[C@@H]2C[C@H]12,0
C/C=C1C=C\1C=O,57
C[C@@H]1C2=C(C=O)[C@@H]21,131
CC1C2=C1C2=CO,285